Calculated reaction energies (gas phase, no zero-point energy; products apart; from a machine-learned potential, ±0.5 kcal/mol)

Start: CBOC(C)F
→ C/C=[O+]/[BH-](C)F: ΔE +1 kcal/mol  ([1,3] shift of a group)
→ C[BH2-]/[O+]=C(\C)F: ΔE +37 kcal/mol  ([1,3] hydrogen shift)
→ C=COBC.F: ΔE +21 kcal/mol  (loss of hydrogen fluoride)
→ CBC.O=CF: ΔE +41 kcal/mol
→ CB1CC(F)O1.[H][H]: ΔE +29 kcal/mol  (loss of hydrogen)
→ C=CF.CBO: ΔE +24 kcal/mol